Lowest calculated barriers found (electronic energies, gas phase; reactants and products apart; closed-shell steps only)

reaction, reaction energy, barrier (kcal/mol)
C#CC(=O)OC1=C(Cl)CC1 -> O=C=C=CC1(Cl)CCC1=O | -9 ± 1 | 34 ± 1
C#CC(=O)OC1=C(Cl)CC1 -> C#CC(=O)OC(=C)C(=C)Cl | -6 ± 1 | 37 ± 1
C#CC(=O)OC1=C(Cl)CC1 -> C#CC(=O)C1(Cl)CCC1=O | -8 ± 1 | 51 ± 1
C#CC(=O)OC1=C(Cl)CC1 -> C#CC(=O)O[C@@H]1[C@@H]2C[C@]12Cl | 26 ± 1 | 84 ± 1
CC1C=CC1=S.CCOSC#N -> CCOSC1=N[C@@H]2C=C(S1)[C@H]2C | 16 ± 1 | 27 ± 1
CC1C=CC1=S.CCOSC#N -> CCOSC1=N[C@@H]2C=C(S1)[C@@H]2C | 14 ± 1 | 27 ± 1
CC1C=CC1=S.CCOSC#N -> CCOS/C=N/C1C=C(C)C1=S | -13 ± 1 | 37 ± 1
CC1C=CC1=S.CCOSC#N -> CCOSC(=N)SC1=CC=C1C | 21 ± 1 | 44 ± 1
O=C=C1[C@@H]2CCS[C@H]1O2 -> O=C=C=CSCCC=O | -3 ± 1 | 36 ± 1
O=C=C1[C@@H]2CCS[C@H]1O2 -> O=C=C=CCCSC=O | -3 ± 1 | 39 ± 1
O=C=C1[C@@H]2CCS[C@H]1O2 -> O=CC1=COC1CC=S | 8 ± 1 | 53 ± 1
O=C=C1[C@@H]2CCS[C@H]1O2 -> O=C=CC1O[C]CCS1 | 37 ± 1 | 78 ± 1
C=CCCOB(O)O -> OB1OCCCCO1 | -7 ± 1 | 68 ± 1
C=CCCOB(O)O -> C=CC=C.OB(O)O | 18 ± 1 | 69 ± 1
C=CCCOB(O)O -> C=C1CCOB1O.O | 31 ± 1 | 70 ± 1
C=CCCOB(O)O -> C/C=C/COB(O)O | -1 ± 1 | 84 ± 1
C=CCCOB(O)O -> C=COB(O)OCC | 5 ± 1 | 115 ± 1
C=C1C(=S)C1C=C=N -> C=C=C1C=CC(=N)S1 | -51 ± 1 | 15 ± 1
C=C1C(=S)C1C=C=N -> C[C@@]12C(=S)[C@H]1[C@@H]2C#N | -31 ± 1 | 33 ± 1
C=C1C(=S)C1C=C=N -> N=C1C=CC(=C=S)C1 | -56 ± 1 | 40 ± 2
C/C=C/NNCC1=CCO1 -> C=CC(=O)CNN/C=C/C | -28 ± 1 | 28 ± 1
C/C=C/NNCC1=CCO1 -> C/C=C/N.N=CC1=CCO1 | -6 ± 1 | 60 ± 1
C/C=C/NNCC1=CCO1 -> CC/C=N/NCC1=CCO1 | -9 ± 1 | 64 ± 1
C/C=C/NNCC1=CCO1 -> C1=COC1.C=NN/C=C/C | 20 ± 1 | 89 ± 1